Lowest calculated barriers found (gas phase, no zero-point energy; reactants and products apart; closed-shell steps only; from a machine-learned potential)

# C1SP2C[SiH]12.CCC1=CC1S

| product | barrier (kcal/mol) | reaction energy (kcal/mol) | kind |
|---|---|---|---|
| CC[C@@]12[C@@H](S)[C@@H]1CP1SC[Si@@H]12 | 23.6 ± 0.8 | -68.8 ± 0.8 |  |

---

# COC/[O+]=C\COC(C)=O

| product | barrier (kcal/mol) | reaction energy (kcal/mol) | kind |
|---|---|---|---|
| C=C(O)OC/C=[O+]\COC | 79.4 ± 0.5 | 26.7 ± 0.4 | [1,3] hydrogen shift |

---

# CC=C=C(Br)C(F)CO

| product | barrier (kcal/mol) | reaction energy (kcal/mol) | kind |
|---|---|---|---|
| C/C=C\C(Br)=C\F.C=O | 43.7 ± 0.6 | 10.7 ± 0.6 | loss of formaldehyde |
| C/C=C/C(Br)=C\F.C=O | 45.7 ± 0.6 | 7.5 ± 0.6 | loss of formaldehyde |
| Br.C=CC#CC(F)CO | 50.2 ± 0.7 | 20.3 ± 0.7 | loss of hydrogen bromide |
| C/C=C1\OC[C@@H](F)[C@H]1Br | 58.7 ± 0.6 | -24.0 ± 0.6 |  |
| C/C=C1\OC[C@@H](F)[C@@H]1Br | 59.8 ± 0.6 | -26.7 ± 0.6 |  |
| CCC1=C(Br)C(F)CO1 | 62.0 ± 0.6 | -27.3 ± 0.6 |  |

---

# C=C(C)C(C)(F)CC=O

| product | barrier (kcal/mol) | reaction energy (kcal/mol) | kind |
|---|---|---|---|
| C=C1C[C@@H](O)C[C@]1(C)F | 44.6 ± 0.6 | -6.1 ± 0.6 |  |
| C=C(C)/C(C)=C/C=O.F | 53.9 ± 0.6 | 9.6 ± 0.6 | loss of hydrogen fluoride |
| C=C(C)C(=C)CC=O.F | 57.9 ± 0.6 | 13.1 ± 0.6 | loss of hydrogen fluoride |
| C=C1COCCC1(C)F | 60.1 ± 0.6 | 0.1 ± 0.6 |  |
| CC1(F)C=COC1(C)C | 63.1 ± 0.6 | -7.2 ± 0.7 |  |
| C[C@]1(F)C[C@H]2OC[C@]21C | 74.9 ± 0.7 | 22.4 ± 0.6 |  |

---

# C[Si@@]1(S)C[C@@]1(S)Cl

| product | barrier (kcal/mol) | reaction energy (kcal/mol) | kind |
|---|---|---|---|
| C[Si](S)(Cl)C[C]S | 25.9 ± 0.5 | -9.6 ± 0.5 |  |
| C=C(S)[Si](C)(S)Cl | 34.6 ± 0.5 | -51.8 ± 0.5 |  |
| C[Si](=S)C(C)(S)Cl | 39.1 ± 0.5 | -17.0 ± 0.5 |  |
| C[C@@]1(S)[Cl+][Si@]1(C)[S-] | 39.5 ± 0.5 | -16.9 ± 0.5 |  |
| C[Si](=S)CC(S)Cl | 39.5 ± 0.5 | -17.5 ± 0.5 |  |

---

# OCNC1CN=C1Br

| product | barrier (kcal/mol) | reaction energy (kcal/mol) | kind |
|---|---|---|---|
| C=N/C(Br)=C/NCO | 27.6 ± 0.6 | -11.3 ± 0.6 | ring opening |
| C=N/C(Br)=C\NCO | 41.9 ± 0.6 | -10.2 ± 0.6 | ring opening |
| C=O.NC1CN=C1Br | 44.4 ± 0.6 | 16.8 ± 0.6 | loss of formaldehyde |
| C=NC1CN=C1Br.O | 59.7 ± 0.6 | 12.7 ± 0.6 | loss of water |
| C/N=C(Br)\C=N\CO | 91.4 ± 0.6 | -6.2 ± 0.6 |  |

---

# C/C(O)=C1\CCCN1

| product | barrier (kcal/mol) | reaction energy (kcal/mol) | kind |
|---|---|---|---|
| CC(=O)C1=NCCC1.[H][H] | 68.2 ± 0.6 | 16.2 ± 0.6 | loss of hydrogen |
| C=CCC(=N)C(C)O | 69.1 ± 2.1 | 8.3 ± 0.6 |  |
| C=C=C1CCCN1.O | 81.4 ± 0.6 | 31.4 ± 0.6 | loss of water |
| C=N/C(CC)=C(/C)O | 106.3 ± 0.6 | 8.0 ± 0.6 |  |

---

# NC(C=O)C1=C(O)CC1

| product | barrier (kcal/mol) | reaction energy (kcal/mol) | kind |
|---|---|---|---|
| N[C@@H]1[C@H](O)[C@@]12CCC2=O | 20.6 ± 0.6 | 6.8 ± 0.6 |  |
| C=C(O)C(=C)C(N)C=O | 41.3 ± 0.6 | -2.7 ± 0.6 | ring opening |
| N[C@@H]1[C@H](O)[C@]12CC=C2O | 64.3 ± 0.6 | 23.8 ± 0.6 |  |
| N.O=C/C=C1\CC=C1O | 69.4 ± 0.6 | 15.7 ± 0.6 | loss of ammonia |
| N[C@@H](C=O)[C@@H]1CCC1=O | 71.5 ± 0.6 | -8.7 ± 0.6 |  |
| CCC(=C=O)C(N)C=O | 79.1 ± 0.7 | -6.4 ± 0.6 |  |

---

# C[NH+]=P1=C([S-])CCS1

| product | barrier (kcal/mol) | reaction energy (kcal/mol) | kind |
|---|---|---|---|
| C/N=P/C(=S)CCS | 54.0 ± 0.6 | 33.3 ± 0.6 |  |
| CNP1S/C1=C/CS | 54.0 ± 0.6 | 15.9 ± 0.6 |  |
| CN/P=C(/S)CC=S | 64.8 ± 2.1 | 33.1 ± 0.6 |  |
| CN/P=C(\S)CC=S | 66.1 ± 0.6 | 30.2 ± 0.6 |  |
| C/N=P/SCCC=S | 78.8 ± 2.1 | 21.6 ± 0.6 |  |

---

# B1CC=C=CN1

| product | barrier (kcal/mol) | reaction energy (kcal/mol) | kind |
|---|---|---|---|
| [BH2-]1CC#CC=[NH+]1 | 51.0 ± 0.4 | 32.4 ± 0.4 | hydrogen shift |
| B1C=CC=CN1 | 59.3 ± 0.4 | -61.9 ± 0.4 | [1,3] hydrogen shift |
| B1CC=CC=N1 | 81.8 ± 0.4 | -24.6 ± 0.4 | [1,3] hydrogen shift |

---

# C=NCC(=C)CSCO

| product | barrier (kcal/mol) | reaction energy (kcal/mol) | kind |
|---|---|---|---|
| C#N.C=C(C)CSCO | 46.0 ± 0.6 | -0.8 ± 0.6 | loss of hydrogen cyanide |
| C=NCC(=C)CS.C=O | 52.8 ± 0.6 | 19.2 ± 0.6 | loss of formaldehyde |
| C=NCC1(C)CSCO1 | 53.5 ± 0.6 | -13.9 ± 0.6 |  |

---

# O=CC/C=C1\C=CC1

| product | barrier (kcal/mol) | reaction energy (kcal/mol) | kind |
|---|---|---|---|
| O=C1CCC12C=CC2 | 66.7 ± 0.3 | -1.1 ± 0.3 |  |